Computed reactions, easiest found (electronic energies, gas phase; reactants and products apart; closed-shell steps only; machine-learned potential)

CNN[C@@](C)(F)[C@H](N)CO
→ C=C(NNC)C(N)CO.F: ΔE = 0.88 ± 0.03 eV; Ea = 1.70 ± 0.03 eV
→ C.CN/N=C(\F)C(N)CO: ΔE = 0.63 ± 0.03 eV; Ea = 4.42 ± 0.03 eV
→ C=O.CNNC(C)(F)CN: ΔE = 1.01 ± 0.03 eV; Ea = 4.50 ± 0.03 eV

---

COC(C)(C)NN
→ CC(C)=NN.CO: ΔE = 0.40 ± 0.02 eV; Ea = 2.19 ± 0.02 eV
→ C.CC(=O)N(C)N: ΔE = -0.42 ± 0.02 eV; Ea = 3.87 ± 0.02 eV
→ C.C=C(NN)OC: ΔE = 0.90 ± 0.02 eV; Ea = 4.07 ± 0.02 eV
→ C.CO/C(C)=N\N: ΔE = 0.35 ± 0.02 eV; Ea = 4.19 ± 0.02 eV

---

CN1N=C1CO.S=C(Cl)ON1OS1
→ CN1N=C1COC(S)(Cl)ON1OS1: ΔE = -0.52 ± 0.04 eV; Ea = 1.49 ± 0.04 eV

---

CON1OCOCC1C
→ CONC(C)COC=O: ΔE = -1.63 ± 0.03 eV; Ea = 2.00 ± 0.09 eV

---

C#CC(C)(CC#CC)OCC
→ C=C=C(C)CC#CC.CC=O: ΔE = 0.11 ± 0.02 eV; Ea = 1.94 ± 0.02 eV
→ C#CC(C)(O)CC#CC.C=C: ΔE = 0.69 ± 0.02 eV; Ea = 3.01 ± 0.02 eV
→ C#C.CC#C/C=C(\C)OCC: ΔE = 0.72 ± 0.02 eV; Ea = 3.49 ± 0.02 eV
→ C#CC(C)=O.C=C=C(C)CC: ΔE = 0.18 ± 0.02 eV; Ea = 3.83 ± 0.02 eV

---

C=C=C1CC1=N.C=CC1(C)NO1
→ C=C1C2=C(C2)NC[C@@H]1[C@]1(C)NO1: ΔE = -1.47 ± 0.04 eV; Ea = 1.32 ± 0.04 eV